Loss of carbon monoxide: 11 computed examples (gas phase, electronic energies; products apart; closed-shell steps only)

(barrier, reaction energy; eV)
NC1SCCOC1=O>>N=CSCCO.[C-]#[O+]  3.09 ± 0.02  0.92 ± 0.03
O=C1CC=C2OC2O1>>C=CC(=O)C=O.[C-]#[O+]  0.84 ± 0.01  -2.28 ± 0.01
CC(C)CC(Br)CC(=O)O>>CC(C)CC(Br)CO.[C-]#[O+]  4.86 ± 0.03  1.10 ± 0.03
COC(C)C(=O)F>>COC(C)F.[C-]#[O+]  3.22 ± 0.02  0.36 ± 0.02
O=C1CC2(CCSC2)O1>>C1CC2(CO2)CS1.[C-]#[O+]  4.01 ± 0.03  1.36 ± 0.03
CSC1CC(=O)[Si]1(C)C>>CSC1C[Si]1(C)C.[C-]#[O+]  1.75 ± 0.03  0.53 ± 0.03
CCOC(=C=O)SS>>CCOC=S=S.[C-]#[O+]  1.90 ± 0.03  -0.12 ± 0.02
COC(O)(C#CCl)C=O>>COC(O)=C=CCl.[C-]#[O+]  1.80 ± 0.03  -0.39 ± 0.03
[C-]#[N+]C(=O)OC=O>>[C-]#[N+]C(=O)O.[C-]#[O+]  1.17 ± 0.02  -0.12 ± 0.02
CC(S)N(N)[SiH2]C(=O)Cl>>CC(S)N(N)[SiH2]Cl.[C-]#[O+]  0.59 ± 0.03  -1.03 ± 0.03
CSC(N)C(=O)C=O>>CSC(N)[C]O.[C-]#[O+]  2.94 ± 0.02  2.21 ± 0.02